Easiest reactions found, calculated (electronic energies, gas phase; reactants and products apart; closed-shell steps only)

**C1=CCC=C1.ClCc1ccc(Cl)cc1**
  ClCC1=C[C@@H]2C(Cl)=C[C@H]1[C@@H]1CC=C[C@@H]12   activation energy 133 ± 4 kJ/mol, energy change 1 ± 4 kJ/mol
  ClCC1=C[C@@H]2[C@H]3C=C[C@H](C3)[C@]2(Cl)C=C1   activation energy 134 ± 4 kJ/mol, energy change 5 ± 4 kJ/mol
  ClC[C@@]12C=CC(Cl)=C[C@@H]1[C@@H]1C=C[C@H]2C1   activation energy 141 ± 4 kJ/mol, energy change 16 ± 4 kJ/mol

---

**FOC1CNO1.N=C(CP)ON**
  F.N=C(CPOC1CNO1)ON   activation energy 174 ± 9 kJ/mol, energy change -404 ± 4 kJ/mol

---

**Cc1ccccc1.[CH2-][S+](C)C**
  CC1=C[CH-]C=CC1C[S+](C)C   activation energy 133 ± 3 kJ/mol, energy change 105 ± 3 kJ/mol
  [CH2-][S+](C)CC1(C)C=CCC=C1   activation energy 310 ± 3 kJ/mol, energy change 59 ± 3 kJ/mol
  [CH2-][S+](C)CC1C=CC(C)C=C1   activation energy 325 ± 3 kJ/mol, energy change 50 ± 3 kJ/mol

---

**CC/C(Cl)=C(/C)C(C)N=O**
  CC1=C(Cl)C(C)[NH+]([O-])C1C   activation energy 150 ± 3 kJ/mol, energy change -18 ± 3 kJ/mol
  CC/C(Cl)=C(C)\C(C)=[NH+]/[O-]   activation energy 193 ± 3 kJ/mol, energy change -35 ± 3 kJ/mol
  CC[C@@]1(Cl)ON=C(C)[C@@H]1C   activation energy 233 ± 3 kJ/mol, energy change -144 ± 3 kJ/mol
  CC/C(Cl)=C(C)\C(C)=N/O   activation energy 266 ± 3 kJ/mol, energy change -79 ± 3 kJ/mol

---

**CCl.[N-]=[N+]=N**
  CN=[N+]=[N-].Cl   activation energy 267 ± 2 kJ/mol, energy change 1 ± 1 kJ/mol
  C=NN=N.Cl   activation energy 280 ± 1 kJ/mol, energy change 60 ± 2 kJ/mol
  [N-]=[N+](N)CCl   activation energy 324 ± 2 kJ/mol, energy change 90 ± 2 kJ/mol

---

**C=C/N=N/N.OC=C=C=CP**
  NN1N=CCC(O)C1=C=CP   activation energy 91 ± 4 kJ/mol, energy change -144 ± 3 kJ/mol
  NN1N=CCC(=C/O)/C1=C\P   activation energy 91 ± 3 kJ/mol, energy change -220 ± 3 kJ/mol
  NN1N=CCC(=C=CO)C1P   activation energy 100 ± 3 kJ/mol, energy change -135 ± 3 kJ/mol